Computed reactions and their energies (electronic energies, gas phase; relative to separate molecules; ±1 kcal/mol)

From C[Si](C)(C)c1ccco1.c1ccoc1

| product | reaction energy (kcal/mol) | kind |
|---|---|---|
| C[Si](C)(C)[C@]12C=C[C@H](O1)[C@@H]1OC=C[C@@H]12 | 6 | [4+2] cycloaddition |